Easiest reactions found, calculated (gas phase, electronic energies; relative to separate molecules; products apart, ions in contact; ±3 kJ/mol)

product, barrier, reaction energy (kJ/mol)

From B1C=N1.CO/C(N)=C\Br
COC(=N)[C@H](Br)[C@H]1BN1	25	-178
COC(=N)C(Br)N1BC1	129	-140
From CS[B-](O)(O)C=N
CS[B-](=O)O.[CH]N	175	111
From CO[C@](Cl)(CF)[C@H](N)N=N
CO/C(=C/N)CF.Cl.N#N	74	-147
COC(Cl)(CF)/C(N)=N\N	277	-41
CO.N=NC(N)/C(Cl)=C\F	330	99
CO.N=NC(N)/C(Cl)=C/F	337	92
CO.N=N/C(N)=C(/Cl)CF	356	37
From O=C(F)CC1(NO)C=C1F
O=C(F)C/C(=C\[C]F)NO	115	29
O=C(F)C/C(=C/[C]F)NO	133	19
F.O=C1CC2(C=C2F)NO1	159	12
O=C(F)CC(/C=C/F)=[NH+]\[O-]	191	-166
C=C(F)OC1C(F)=C1NO	226	135